Calculated barriers for different R in [R]C=CC=CN (electronic energies, gas phase; closed-shell steps only; lowest routes found; from a machine-learned potential)

R = 4-chlorophenyl: N/C=C\C=C\c1ccc(Cl)cc1 → N=C[C@H]1C[C@@H]1c1ccc(Cl)cc1

| R | barrier (kJ/mol) | reaction energy (kJ/mol) |
|---|---|---|
| cyano | 280 ± 9 | 42 ± 2 |
| formyl | 280 ± 9 | 42 ± 2 |
| chloro | 271 ± 2 | 36 ± 2 |
| methoxy | 249 ± 2 | 43 ± 2 |
| 4-chlorophenyl | 264 ± 9 | 41 ± 4 |
| mercapto | 257 ± 2 | 33 ± 2 |
| trifluoromethyl | 294 ± 9 | 26 ± 3 |